Calculated start, saddle point and product (gas phase, no zero-point energy; machine-learned potential, ±1.2 kcal/mol)

COCC1C=COC=C1 → C=C1C=COC=C1.CO (loss of methanol)

19
reactant, positions in Å
C -1.3 1.0 1.9
C -0.6 0.1 1.3
C 0.3 0.3 0.1
C 0.2 1.7 -0.3
C -0.5 2.6 0.4
O -1.3 2.3 1.5
C -0.2 -0.6 -1.1
O -0.2 -2.0 -0.8
C 1.1 -2.5 -0.9
H -2.0 0.9 2.7
H -0.7 -0.9 1.7
H 1.3 -0.0 0.3
H 0.8 2.1 -1.1
H -0.5 3.7 0.1
H -1.2 -0.4 -1.3
H 0.4 -0.4 -2.0
H 1.6 -2.3 -1.8
H 1.0 -3.6 -0.8
H 1.8 -2.2 -0.1

19
transition state, 68 kcal/mol above the reactant
C -1.6 1.1 2.0
C -1.4 0.1 1.2
C -0.4 0.1 0.1
C 0.2 1.5 -0.0
C -0.1 2.4 0.9
O -0.9 2.3 2.0
C -0.6 -0.7 -1.0
O 0.7 -1.9 -0.5
C 1.9 -1.9 -1.4
H -2.3 1.1 2.9
H -2.0 -0.8 1.4
H 0.6 -1.0 0.2
H 0.8 1.7 -0.9
H 0.4 3.4 0.8
H -1.4 -1.4 -1.1
H -0.2 -0.4 -2.0
H 1.6 -2.3 -2.3
H 2.6 -2.4 -0.9
H 2.2 -0.8 -1.5

19
product, 1 kcal/mol relative to the reactant
C -1.6 1.1 1.9
C -1.7 0.2 0.9
C -1.0 0.4 -0.4
C -0.1 1.6 -0.4
C -0.1 2.4 0.7
O -0.9 2.2 1.8
C -1.0 -0.5 -1.4
O 1.3 -2.1 0.3
C 2.4 -1.9 -0.6
H -2.2 1.0 2.8
H -2.4 -0.7 1.0
H 0.6 -1.5 0.1
H 0.5 1.8 -1.2
H 0.4 3.3 0.7
H -1.6 -1.4 -1.4
H -0.4 -0.3 -2.3
H 2.0 -2.1 -1.6
H 3.1 -2.6 -0.3
H 2.8 -0.9 -0.6

Changing bonds at start, saddle and product (Å; atoms numbered as listed): C3–H12 1.10, 1.49, 2.49; C7–O8 1.41, 1.76, 3.30; O8–H12 2.69, 1.21, 0.96


[O-]C1=C[N+]#CC1(O)F → O=C=CN=C=C(O)F (ring opening)

10
reactant, positions in Å
O 1.3 -1.6 0.2
C 0.3 -0.9 0.0
C -0.9 -1.0 -0.7
N -1.7 0.1 -0.5
C -1.3 0.7 0.6
C 0.2 0.7 0.6
O 0.8 1.5 -0.3
F 0.8 0.7 1.8
H -1.1 -1.7 -1.5
H 1.8 1.2 -0.4

10
transition state, 5 kcal/mol above the reactant
O 1.2 -1.7 0.2
C 0.3 -1.1 -0.1
C -1.0 -1.1 -0.8
N -1.7 0.0 -0.4
C -1.2 0.7 0.5
C 0.2 0.8 0.6
O 0.9 1.6 -0.3
F 0.8 0.9 1.8
H -1.2 -1.7 -1.6
H 1.8 1.5 -0.1

10
product, -19 kcal/mol relative to the reactant
O 1.2 -2.5 -0.3
C 0.2 -2.1 -0.6
C -1.0 -1.5 -0.8
N -1.3 -0.2 -0.4
C -0.5 0.5 0.1
C 0.2 1.5 0.7
O 0.9 2.4 0.1
F 0.3 1.5 2.1
H -1.8 -2.1 -1.3
H 1.9 2.3 0.3

Bond lengths, start to saddle to product (Å; atoms in order): C2–C6 1.63, 2.05, 3.76